Isomers, calculated energies in kcal/mol (gas phase, no zero-point energy; best shapes found; from a machine-learned potential, ±0.8 kcal/mol)

| isomer | energy |
|---|---|
| CC(=O)C(Cl)CC[Si](C)(C)C | 0.0 |
| C[Si](C)(C)CC/C(Cl)=C\CO | 17.6 |
| C[Si](C)(C)CC[C@@H](Cl)[C@H]1CO1 | 27.7 |

---

| isomer | energy |
|---|---|
| C=CCC([O-])c1ccc(Cl)cc1 | 0.0 |
| C=CCC(O)c1[c-]cc(Cl)cc1 | 14.1 |
| C=CC[C-](O)c1ccc(Cl)cc1 | 14.4 |
| C=[C-]CC(O)c1ccc(Cl)cc1 | 24.1 |
| Clc1ccc(C2C[CH-]CO2)cc1 | 25.1 |
| C=CCC1OC2(Cl)C=C[C-]1C=C2 | 66.4 |